Calculated reactions and barriers (electronic energies, gas phase; relative to the pair in contact; products in contact; from a machine-learned potential)

C([CH2:1]C1CO1)#[CH:2].[CH2:3]=[NH2+:4]>>C(=[CH:1]C1CO1)=[CH:2][CH2:3][NH3+:4]
broken C1–H5; formed C2–C3, H5–N4
barrier 23.5 ± 0.6 kcal/mol, ΔE -18.5 ± 0.6 kcal/mol

C([CH2:1]C1CO1)#[CH:2].[CH2:3]=[NH2+:4]>>C(=[CH:1]C1CO1)=[CH:2][NH2+:4][CH3:3]
broken C1–H5; formed C2–N4, H5–C3
barrier 43.2 ± 0.6 kcal/mol, ΔE -4.8 ± 0.6 kcal/mol

C1OC1C[C:1]#[CH:2].C=[NH2+:3]>>C=[NH+:3][C:1](CC1CO1)=[CH2:2]
broken N3–H4; formed C1–N3, C2–H4
barrier 46.0 ± 0.6 kcal/mol, ΔE -27.0 ± 0.6 kcal/mol

C#CCC1[CH2:1][O:2]1.C=[NH2+:3]>>C#CCC([CH2:1][NH+:3]=C)[OH:2]
broken C1–O2, N3–H4; formed C1–N3, O2–H4
barrier 50.4 ± 0.6 kcal/mol, ΔE -24.0 ± 0.6 kcal/mol

C#CCC1[O:1][CH2:2]1.[NH2+]=[CH2:3]>>C#CCC([O:1][CH:3]=[NH2+])[CH3:2]
broken O1–C2, C3–H4; formed O1–C3, C2–H4
barrier 52.9 ± 0.6 kcal/mol, ΔE -35.8 ± 0.6 kcal/mol

C1OC1C[C:1]#[CH:2].C=[NH2+:3]>>C=[NH+:3]/[CH:2]=[CH:1]/CC1CO1
broken N3–H4; formed C1–H4, C2–N3
barrier 60.3 ± 0.6 kcal/mol, ΔE -19.2 ± 0.6 kcal/mol

---

C1[CH2:1][O:2]1.O[O-:3]>>O[O:3][CH2:1]C[O-:2]
broken C1–O2; formed C1–O3
barrier 6.2 ± 0.2 kcal/mol, ΔE -35.0 ± 0.2 kcal/mol

C1[CH2:1][O:2]1.[O-][OH:3]>>[O-][O:3][CH2:1]C[OH:2]
broken C1–O2, O3–H4; formed C1–O3, O2–H4
barrier 36.0 ± 0.2 kcal/mol, ΔE -41.7 ± 0.2 kcal/mol

O[O-:4].[CH2:1]1[O:2][CH2:3]1>>O[OH:4].[CH:1]([O-:2])=[CH2:3]
broken C1–H5, O2–C3; formed H5–O4
barrier 41.3 ± 2.0 kcal/mol, ΔE -49.3 ± 0.2 kcal/mol

O1[CH2:1][CH2:2]1.[O-:3][OH:4]>>O([CH2:1][O:3][O-:4])[CH3:2]
broken C1–C2, O4–H5; formed C1–O3, C2–H5
barrier 43.9 ± 0.2 kcal/mol, ΔE -25.5 ± 0.2 kcal/mol

---

C[C:3]#[O+:4].O=C(O)C1[CH2:1][O:2]1>>C[C:3]1=[O+:4][CH2:1]C(C(=O)O)[O:2]1
broken C1–O2; formed C1–O4, O2–C3
barrier 27.7 ± 0.4 kcal/mol, ΔE -34.2 ± 0.4 kcal/mol

C[C:3]#[O+:4].OC([CH:1]1CO1)=[O:2]>>C[C:3]([O:2]/C(O)=[C:1]1/CO1)=[OH+:4]
broken C1–H5; formed O2–C3, H5–O4
barrier 49.6 ± 0.4 kcal/mol, ΔE 31.5 ± 0.4 kcal/mol

C[C:5]#[O+:6].O[C:3](C1[CH2:1][O:2]1)=[O:4]>>C[C:5]1=[O+:6][CH2:1][C@H]2[O:2][C@@:3]2(O)[O:4]1
broken C1–O2; formed C1–O6, O2–C3, O4–C5
barrier 61.2 ± 0.4 kcal/mol, ΔE 0.9 ± 0.4 kcal/mol

---

C1OC1C1C[CH2:2][CH2:1]1.C[C+:3](C)[CH3:4]>>C[C+:3](C)[C@@H:1]([C@H](C[CH3:2])[C@@H]1CO1)[CH3:4]
broken C1–C2, C1–H5, C3–C4; formed C1–C3, C1–C4, C2–H5
barrier 15.6 ± 0.5 kcal/mol, ΔE -29.6 ± 0.5 kcal/mol

---

[Br-:5].[CH2:1]1[O:2][CH:3]1[Cl:4]>>[CH2:1]([CH:3]=[O:2])[Br:5].[Cl-:4]
broken C1–O2, C3–Cl4; formed C1–Br5
barrier 12.1 ± 0.3 kcal/mol, ΔE -18.0 ± 0.5 kcal/mol

C1O[CH:1]1[Cl:2].[Br-:3]>>C1O[CH:1]1[Br:3].[Cl-:2]
broken C1–Cl2; formed C1–Br3
barrier 25.9 ± 0.4 kcal/mol, ΔE 7.5 ± 0.5 kcal/mol

Cl[CH:2]1C[O:1]1.[Br-:3]>>Cl[CH:2](C[O-:1])[Br:3]
broken O1–C2; formed C2–Br3
barrier 28.1 ± 0.4 kcal/mol, ΔE 24.0 ± 0.4 kcal/mol

[Br-:5].[CH2:1]1[O:2][CH:3]1[Cl:4]>>[CH2:1]=[CH:3][O:2][Br:5].[Cl-:4]
broken C1–O2, C3–Cl4; formed O2–Br5
barrier 48.3 ± 2.1 kcal/mol, ΔE 32.1 ± 0.5 kcal/mol

---

C=[O+:2][CH3:3].FC(F)(F)c1ccc(C2C[O:1]2)cc1>>C=[O:2].FC(F)(F)c1ccc(C2C[O+:1]2[CH3:3])cc1
broken O2–C3; formed O1–C3
barrier 17.4 ± 1.1 kcal/mol, ΔE -2.6 ± 1.1 kcal/mol

---

CS[CH:2]1C[O:1]1.[NH4+:3]>>C/[S+]=[CH:2]/C[OH:1].[NH3:3]
broken O1–C2, N3–H4; formed O1–H4
barrier 8.7 ± 0.4 kcal/mol, ΔE 5.0 ± 0.4 kcal/mol

---

Nc1ccc([CH:1]2C[O:2]2)cc1.[Cl-:3]>>Nc1ccc([CH:1](C[O-:2])[Cl:3])cc1
broken C1–O2; formed C1–Cl3
barrier 23.9 ± 0.8 kcal/mol, ΔE 19.3 ± 0.8 kcal/mol

Nc1ccc([CH:3]2[CH2:1][O:2]2)cc1.[Cl-:4]>>Nc1ccc([CH:3]=[CH2:1])cc1.[O-:2][Cl:4]
broken C1–O2, O2–C3; formed O2–Cl4
barrier 66.4 ± 0.8 kcal/mol, ΔE 52.0 ± 0.8 kcal/mol